Isomers, calculated energies in eV (gas phase, no zero-point energy; best shapes found; from a machine-learned potential, ±0.03 eV)

| isomer | energy |
|---|---|
| OC1=CC(NCC(=S)Br)=NC1 | 0.00 |
| OC1=CC2=NCC(Br)SN2C1 | 0.07 |
| Oc1cc2n(c1)SC(Br)CN2 | 0.25 |
| CN1SC(Br)CN=C1C=C=O | 0.69 |
| O[C@@]12C=C=NC[C@H](Br)SN1C2 | 2.33 |

| isomer | energy |
|---|---|
| C=CCCOC(=O)N=C | 0.00 |
| C/N=C(O)/C=C\CC=O | 0.03 |
| C=NC1(O)C=CCCO1 | 0.11 |
| C=NC(=O)/C=C\CCO | 0.25 |
| CN1[C@@H]2C=CCO[C@@]21O | 0.92 |

| isomer | energy |
|---|---|
| C=NC(=S)C(=O)C(N)=O | 0.00 |
| N[C@@H]1OC=N[C@@]12SC2=O | 0.22 |
| NC1S/C(=N/C=O)C1=O | 0.26 |
| NC1OC=NC(=S)C1=O | 0.27 |

| isomer | energy |
|---|---|
| CC1(C)CCC(=O)CC1=S | 0.00 |
| C=C(S)C1(C)CCC(=O)C1 | 0.30 |
| CC(=S)C(C)(C)CC=C=O | 1.07 |
| CC1(C)C[C@@H]2C(=O)C[C@@]21S | 1.24 |
| C=C(S)C(C)(C)CC=C=O | 1.25 |